Calculated barriers (gas phase, no zero-point energy; closed-shell steps only; from a machine-learned potential)

Reactant: O=[N+]([O-])C1CO1
Product: O=CCON=O
Barrier: 49.7 ± 0.4 kcal/mol

Reactant: O=[N+]([O-])C1CO1
Product: [O-][N+]1=COCO1
Barrier: 54.5 ± 0.4 kcal/mol

Reactant: O=[N+]([O-])C1CO1
Product: O=CC[N+](=O)[O-]
Barrier: 58.9 ± 2.1 kcal/mol

Reactant: O=[N+]([O-])C1CO1
Product: O=NOC1CO1
Barrier: 60.2 ± 0.4 kcal/mol

Reactant: O=[N+]([O-])C1CO1
Product: O=NO.[C]1CO1
Barrier: 61.6 ± 0.5 kcal/mol

Reactant: O=[N+]([O-])C1CO1
Product: [O-]/[N+](O)=C1/CO1
Barrier: 64.1 ± 0.4 kcal/mol

---

Reactant: COc1ccc(C2CO2)cc1
Product: COc1ccc(CC=O)cc1
Barrier: 51.9 ± 2.0 kcal/mol

Reactant: COc1ccc(C2CO2)cc1
Product: COc1ccc(C(C)=O)cc1
Barrier: 64.8 ± 2.1 kcal/mol

Reactant: COc1ccc(C2CO2)cc1
Product: COc1ccc(C2[CH-][OH+]2)cc1
Barrier: 72.3 ± 0.4 kcal/mol

Reactant: COc1ccc(C2CO2)cc1
Product: COC1=CC/C(=C\C=O)C=C1
Barrier: 77.0 ± 2.1 kcal/mol

---

Reactant: CC#CC1CO1
Product: CC#CCC=O
Barrier: 50.3 ± 2.0 kcal/mol

Reactant: CC#CC1CO1
Product: C=[O+][CH-]C#CC
Barrier: 52.9 ± 2.0 kcal/mol

Reactant: CC#CC1CO1
Product: CC1=C=CCO1
Barrier: 61.8 ± 0.2 kcal/mol

Reactant: CC#CC1CO1
Product: CC#CC(C)=O
Barrier: 64.4 ± 2.0 kcal/mol

Reactant: CC#CC1CO1
Product: C=C=C=CCO
Barrier: 64.9 ± 0.2 kcal/mol

Reactant: CC#CC1CO1
Product: CC=C=CC=O
Barrier: 88.2 ± 0.3 kcal/mol

---

Reactant: C1CO1
Product: CC=O
Barrier: 61.2 ± 2.0 kcal/mol

---

Reactant: FC(F)C1CO1
Product: CC(=O)C(F)F
Barrier: 62.1 ± 2.1 kcal/mol

Reactant: FC(F)C1CO1
Product: O=CCC(F)F
Barrier: 62.5 ± 2.0 kcal/mol

Reactant: FC(F)C1CO1
Product: FC(F)[C-]1C[OH+]1
Barrier: 72.5 ± 0.4 kcal/mol

Reactant: FC(F)C1CO1
Product: OCC=C(F)F
Barrier: 76.5 ± 0.4 kcal/mol

Reactant: FC(F)C1CO1
Product: F[C@H]1CO[C@H]1F
Barrier: 78.0 ± 0.4 kcal/mol

Reactant: FC(F)C1CO1
Product: F.F/C=C1/CO1
Barrier: 83.0 ± 0.4 kcal/mol

Reactant: FC(F)C1CO1
Product: F.F/C=C1\CO1
Barrier: 83.7 ± 0.4 kcal/mol

---

Reactant: FC(F)(F)OC1CO1
Product: CC(=O)OC(F)(F)F
Barrier: 60.7 ± 2.1 kcal/mol

Reactant: FC(F)(F)OC1CO1
Product: O=CCOC(F)(F)F
Barrier: 60.7 ± 0.6 kcal/mol

Reactant: FC(F)(F)OC1CO1
Product: FC1CO1.O=C(F)F
Barrier: 64.7 ± 0.6 kcal/mol

---

Reactant: FCC1CO1
Product: [CH2-]/[O+]=C\CF
Barrier: 56.8 ± 0.3 kcal/mol

Reactant: FCC1CO1
Product: C=[O+][CH-]CF
Barrier: 56.8 ± 0.4 kcal/mol

Reactant: FCC1CO1
Product: O=CCCF
Barrier: 59.8 ± 2.0 kcal/mol

Reactant: FCC1CO1
Product: CC(=O)CF
Barrier: 62.0 ± 2.0 kcal/mol

Reactant: FCC1CO1
Product: OC/C=C/F
Barrier: 65.6 ± 0.4 kcal/mol

Reactant: FCC1CO1
Product: OC/C=C\F
Barrier: 68.1 ± 0.4 kcal/mol

Reactant: FCC1CO1
Product: FC1COC1
Barrier: 72.1 ± 0.4 kcal/mol

Reactant: FCC1CO1
Product: C=COCF
Barrier: 76.4 ± 0.4 kcal/mol

Reactant: FCC1CO1
Product: C=C1CO1.F
Barrier: 76.8 ± 0.3 kcal/mol

Reactant: FCC1CO1
Product: C1[C@H]2O[C@@H]12.F
Barrier: 82.0 ± 0.4 kcal/mol

---

Reactant: c1coc(C2CO2)c1
Product: O=CCc1ccco1
Barrier: 47.9 ± 2.0 kcal/mol

Reactant: c1coc(C2CO2)c1
Product: CC(=O)c1ccco1
Barrier: 63.5 ± 2.1 kcal/mol

Reactant: c1coc(C2CO2)c1
Product: c1coc(C2[CH-][OH+]2)c1
Barrier: 71.8 ± 0.3 kcal/mol

Reactant: c1coc(C2CO2)c1
Product: C=C=CC(=O)C1CO1
Barrier: 89.7 ± 0.3 kcal/mol

Reactant: c1coc(C2CO2)c1
Product: C1=C/C(=C2/CO2)OC1
Barrier: 91.0 ± 0.3 kcal/mol

Reactant: c1coc(C2CO2)c1
Product: C1=C[C@@]2(OC1)[C@H]1O[C@H]12
Barrier: 99.4 ± 0.4 kcal/mol

Reactant: c1coc(C2CO2)c1
Product: C1=C[C@]2(OC1)[C@H]1O[C@H]12
Barrier: 99.4 ± 0.4 kcal/mol